Computed reactant, transition state and product (gas phase, no zero-point energy; ±2 kJ/mol)

C=NCC1=C(CN)C1 → CN1CC12C/C2=C/N

Reactant (Å):
C 0.64 -0.52 -3.15
N 1.22 -0.89 -2.08
C 1.27 0.10 -1.01
C 0.59 -0.42 0.20
C -0.31 -0.31 1.12
C -1.39 0.45 1.77
N -1.56 1.75 1.11
C 0.53 -1.56 1.18
H 0.20 0.47 -3.28
H 0.58 -1.22 -3.98
H 0.82 1.05 -1.30
H 2.32 0.27 -0.78
H -1.18 0.51 2.84
H -2.32 -0.11 1.67
H -2.29 2.27 1.57
H -0.71 2.28 1.20
H 1.30 -1.66 1.94
H 0.10 -2.51 0.86

Transition state (Å), 185 kJ/mol above it:
C -0.55 -0.45 -1.59
N 0.73 -0.87 -1.43
C 1.65 0.11 -0.88
C 1.27 -0.14 0.53
C 0.10 -0.08 1.19
C -1.19 0.36 0.88
N -1.39 1.67 0.42
C 0.92 -1.30 1.43
H -0.73 0.60 -1.85
H -1.16 -1.17 -2.12
H 1.43 1.14 -1.18
H 2.67 -0.15 -1.12
H -2.05 -0.09 1.37
H -1.11 -0.41 -0.44
H -2.24 2.10 0.75
H -0.60 2.27 0.54
H 1.44 -1.40 2.38
H 0.61 -2.24 0.98

Product (Å), at 10 kJ/mol:
C -0.33 -0.34 -2.02
N 0.76 -0.94 -1.25
C 1.79 0.03 -0.80
C 0.80 -0.53 0.13
C -0.16 -0.16 1.13
C -1.20 0.54 1.55
N -1.88 1.52 0.82
C 0.75 -1.31 1.41
H -0.52 0.70 -1.73
H -0.07 -0.37 -3.07
H 1.66 1.06 -1.11
H 2.80 -0.35 -0.80
H -1.64 0.33 2.52
H -1.24 -0.92 -1.86
H -2.26 2.26 1.39
H -1.35 1.90 0.05
H 1.56 -1.17 2.12
H 0.33 -2.31 1.36

Changing bonds at start, saddle and product (Å; atoms numbered as listed): C6–H14 1.09, 1.53, 3.71; C1–H14 5.67, 1.28, 1.09; N2–C4 2.41, 2.16, 1.44